Addition, calculated barrier and reaction energy (gas phase, electronic energies; relative to separate molecules; closed-shell steps only; from a machine-learned potential)

(barrier, reaction energy; kcal/mol)
- CC(=O)O.O=C1C=C(O)C(=O)O1 → CC(=O)OC1(O)OC(=O)C=C1O: 14.0 ± 0.5, -1.1 ± 0.5
- CN/C=C(/C)S.F[C@@]12C[C@@H]1C=N2 → CN[C@H](C(C)=S)N1C[C@H]2C[C@]21F: 16.0 ± 0.8, -24.4 ± 0.9
- O=C1C=C(CF)C(=O)O1.O=CO → O=COC1(O)C=C(CF)C(=O)O1: 16.5 ± 0.8, -0.8 ± 0.8
- CCC1=CC(=O)OC1=O.CN → CCC1=CC(=O)OC1(O)NC: 29.6 ± 0.8, -6.7 ± 0.8
- C#CC(S)Cl.ClC1=C(Br)OC1 → SC(Cl)=C=C[C@@]1(Br)OC[C@@H]1Cl: 31.3 ± 0.8, -40.0 ± 0.8
- C/C(S)=C/O.C=C(C)C1=CON1 → C[C@@H](C[C@](C)(S)C=O)C1=CON1: 34.6 ± 0.8, -22.8 ± 0.8
- C#N.CC1=CC(=O)OC1=O → C=C1C(=O)OC(=O)C1C=N: 37.4 ± 0.7, -2.6 ± 0.7
- Cc1ccc(O)o1.Nc1conn1 → C[C@@]1([C@@H]2ON=NC2=N)CC=C(O)O1: 43.2 ± 1.1, -1.6 ± 0.9
- NO.O=C1C=C(C(F)(F)F)C(=O)O1 → NOC1(C(F)(F)F)CC(=O)OC1=O: 45.8 ± 0.9, -17.5 ± 0.9
- CO.O=C1C=CC(=O)O1 → O=C1CC(CO)C(=O)O1: 54.7 ± 0.4, -27.9 ± 0.4
- C=C(CC)PC.CCCOC=O → C=C(CC)P(C)OCOCCC: 70.7 ± 0.9, -10.7 ± 0.8